[1,5] hydrogen shift: 9 computed examples (gas phase, no zero-point energy; closed-shell steps only; ±3 kJ/mol)

reaction energy in kJ/mol
- O=C1C=CC1C#CO[SiH3] → OC1=CC=C1C#CO[SiH3]: +170
- C=C(C#N)/C=C(\N)CO → C/C(C#N)=C\C(=N)CO: +4
- CCOC(=C=NC)SC(C)C → C=N/[C-]=C(/OCC)[SH+]C(C)C: +245
- O=C1CCN=NC1=O → O=C1CC=NN=C1O: -50
- CC1=NNC/C(=C/S)OC1 → CC1=N[NH2+]C/C(=C/[S-])OC1: +144
- CC(C[SiH3])/N=N\C=O → C/C(C[SiH3])=N/N=C\O: -78
- [SiH3]CCC(Br)c1ccco1 → [SiH3]CC/C(Br)=C1\C=CCO1: +61
- C=C(/C(N)=N\C)C(C)(C)N → C=N/C(N)=C(\C)C(C)(C)N: +19
- CC(/C=C/Br)=N/CF → CC(=C/CBr)/N=C/F: -36